Calculated barriers for different R in [R]C=CC ([1,3] hydrogen shift) (gas phase, no zero-point energy; closed-shell steps only; lowest routes found; machine-learned potential, ±0.012 eV)

R = methoxy: C/C=C/OC → C=CCOC

| R | barrier (eV) | reaction energy (eV) |
|---|---|---|
| bromo | 3.44 | 0.01 |
| amino | 3.48 | 0.27 |
| hydroxy | 3.48 | 0.24 |
| methoxy | 3.54 | 0.26 |
| aminomethyl | 3.64 | 0.06 |